Computed reactions and their energies (electronic energies, gas phase; reactants and products apart; closed-shell steps only; machine-learned potential, ±0.03 eV)

reaction, reaction energy (eV)
CC[B-](C)(CC)[N+]1(N=C=O)CC1>>CCCCN(N=C=O)B(C)CC  -2.03
CN[C@H](C)[C@@H](O)OC>>CNC(C)C=O.CO  0.79
CN[C@H](C)[C@@H](O)OC>>CN/C(C)=C\OC.O  0.82
CCP/C(C)=N/C(C)=S>>C=C(/N=C(/C)S)PCC  0.18
CCP/C(C)=N/C(C)=S>>C/C(S)=N/[C@]1(C)P[C@H]1C  0.23
CCP/C(C)=N/C(C)=S>>CC/P=C(\C)NC(C)=S  -0.10
CCP/C(C)=N/C(C)=S>>C=C(S)/N=C(\C)PCC  0.47
CC(C)[C@](C)(O)[C@@H](C)N>>CC(C)=C(C)C(C)N.O  0.78
CC(C)[C@](C)(O)[C@@H](C)N>>C.CC(C)C(=O)C(C)N  0.36
CC(C)[C@](C)(O)[C@@H](C)N>>CC(=O)C(C)N.CCC  0.50
CC(C)[C@](C)(O)[C@@H](C)N>>CC(C)CC(=O)C(C)N.[H][H]  1.02
CC(C)[C@](C)(O)[C@@H](C)N>>C=C(O)C(C)N.CCC  0.90
O=C(F)SSF.OC=C=NCO>>O=C/C(=N\CO)C(O)(F)SSF  -1.18
O=C(F)SSF.OC=C=NCO>>O=C(F)S(=S)C(O)/C(F)=N/CO  -1.26
O=C(F)SSF.OC=C=NCO>>F.O=C(OCN=C=CO)SSF  -0.44
O=C(F)SSF.OC=C=NCO>>OC=C=NCOC(O)(F)SSF  -0.25
O=C(F)SSF.OC=C=NCO>>FSS.O=C(F)OC=C=NCO  -0.38
CCC1CCN(CS)C1>>CCC1CC[NH+](C[S-])C1  0.78
CCC1CCN(CS)C1>>CCC1[CH-]C[NH+](CS)C1  3.14
CCC1CCN(CS)C1>>CC[C-]1CC[NH+](CS)C1  3.25
C=COSCC.N#CN1NN=C1N>>CCSOCCNC1=NNN1C#N  -0.85
C/C=C(/C)C(=O)C(C)CBr>>C=C/C(C)=C(\O)C(C)CBr  0.39
C/C=C(/C)C(=O)C(C)CBr>>C/C=C/Br.CCC(C)=C=O  1.40
C/C=C(/C)C(=O)C(C)CBr>>C=CCBr.CCC(C)=C=O  1.41
C/C=C(/C)C(=O)C(C)CBr>>C=C[C@]1(C)O[C@H]1[C@@H](C)CBr  1.01
C/C=C(/C)C(=O)C(C)CBr>>C=CC(C)=C=O.CCCBr  1.18
C/C=C(/C)C(=O)C(C)CBr>>C/C=C(/C)C=O.C=CCBr  1.22